Calculated relative energies of isomers, kcal/mol (electronic energies, gas phase; best shapes found; ±0.6 kcal/mol)

isomer,energy
CC(C)[SiH]1CSP1O,0.0
CC(C)[Si]1(PO)CS1,4.7
CC(C)[SiH](C=S)PO,32.0
CC(C)[Si@H]1PO[C@H]1S,36.4
CC(C)/[Si](=C/S)PO,44.4